Calculated relative energies of isomers, eV (electronic energies, gas phase; best shapes found; from a machine-learned potential, ±0.03 eV)

isomer,energy
C=C(CN)C(=C=O)OC,0.00
COC1(C=O)C=C1CN,0.80
C=C(C=[NH2+])/C(=C/[O-])OC,0.96

isomer,energy
CC1C(F)=NOC1(C)C,0.00
CC(C)=C(C)/C(F)=[NH+]\[O-],1.06
CC(C)=C(C)C(F)N=O,1.29
C/C(=C/F)C(C)(C)N=O,1.33